Calculated barriers (gas phase, electronic energies; ±0.6 kcal/mol)

CSC1=C(C)C(Cl)NN1
- CSc1[nH]ncc1C.Cl: barrier 4.3 kcal/mol
- CSC(=N)C(C)(Cl)C=N: barrier 50.7 kcal/mol